Isomers by computed energy, kcal/mol (electronic energies, gas phase; best shapes found; ±0.6 kcal/mol)

C=N/N=C\C(=S)NC  0.0
CNC1C=NN=CS1  4.7
CNC1=CN=NCS1  5.0
C/N=C1/CN=NCS1  6.1
C/[NH+]=C1/C[N-]N=CS1  23.1

---

CC1=CC(C)(C(=O)Cl)CN1  0.0
CC1=NCC(CC(O)Cl)=C1  7.6
C=C1C=C(CC(O)Cl)CN1  16.2
CC1=C[C@@]2(CN1)C[C@@]2(O)Cl  28.8

---

CCC(C)(C)OP  0.0
CC(C)(C)COP  0.1
CC(C)(O)CCP  4.5

---

CC(=[NH2+])[C@@H]1[BH2-][C@@H]1O  0.0
B[C@H](C=O)[C@@H](C)N  2.8
C=[BH-]/[O+]=C/C(C)N  15.4
B[C@@H]1O[C@H]1[C@@H](C)N  20.6
C[C@@H](N)[C@H]1[BH2-]C=[O+]1  28.2